Calculated barriers for different R in [R]CN=C(CC(F)(F)F)OC (loss of methane) (gas phase, no zero-point energy; products apart; closed-shell steps only; lowest routes found; ±4 kJ/mol)

R = 2-thienyl: CO/C(CC(F)(F)F)=N\Cc1cccs1 → C.O=C(CC(F)(F)F)/N=C/c1cccs1

| R | barrier (kJ/mol) | reaction energy (kJ/mol) |
|---|---|---|
| 2-thienyl | 269 | -34 |
| propargyl | 278 | -7 |
| H | 282 | 3 |
| ethyl | 272 | -20 |
| vinyl | 274 | -36 |
| dihydroxyboryl | 275 | -4 |